Reactions found by calculation (gas phase, no zero-point energy; products apart; closed-shell steps only; ±2 kJ/mol)

F[C:1]1(S)C(=[S:3])[O:2]1>>F[C:1]1(S)C(=[O:2])[S:3]1
broken C1–O2; formed C1–S3
barrier 38 kJ/mol, ΔE -57 kJ/mol

F[C:1]1([SH:2])[O:3][C:4]1=S>>F[C:1](=[O:3])[C:4](=S)[SH:2]
broken C1–S2, O3–C4; formed S2–C4
barrier 92 kJ/mol, ΔE -156 kJ/mol

CCC(=S)[C:1](F)([NH2:2])[Br:3]>>CCC(=S)[C:1](F)=[NH:2].[BrH:3]
broken C1–Br3, N2–H4; formed Br3–H4
barrier 110 kJ/mol, ΔE 56 kJ/mol

CC[C:1](=[S:2])[C:3](Br)([NH2:4])[F:5]>>CC[C:1]([SH:2])([C:3](Br)=[NH:4])[F:5]
broken C3–F5, N4–H6; formed C1–F5, S2–H6
barrier 157 kJ/mol, ΔE 6 kJ/mol

CCC(=S)[C:1](Br)([NH2:2])[F:3]>>CCC(=S)[C:1](Br)=[NH:2].[FH:3]
broken C1–F3, N2–H4; formed F3–H4
barrier 216 kJ/mol, ΔE 49 kJ/mol

C[CH2:1]C(C(N)(F)Br)=[S:2]>>C/[CH:1]=C(\C(N)(F)Br)[SH:2]
broken C1–H3; formed S2–H3
barrier 236 kJ/mol, ΔE 19 kJ/mol

C=N[C@@H](C=N)[C@H:1]([SH:2])[N:3](C)C=O>>C=NC(C=N)[CH:1]=[S:2].C[NH:3]C=O
broken C1–N3, S2–H4; formed N3–H4
barrier 202 kJ/mol, ΔE 90 kJ/mol

O[C@@]1(CCl)[C@@H:2]([NH2:1])[CH2:3]1>>OC(CCl)([CH:2]=[NH:1])[CH3:3]
broken N1–H4, C2–C3; formed C3–H4
barrier 238 kJ/mol, ΔE -63 kJ/mol